Lowest calculated barriers found (gas phase, no zero-point energy; relative to separate molecules; products apart, ions in contact; closed-shell steps only)

{
 "reactant": "CC(S)C=C=O.S=C1NSSS1",
 "reactions_kcal_mol": [
  {
   "product": "CC(S)/C=C(\\O)SC1=NSSS1",
   "barrier": 2.9,
   "reaction_energy": -18.8,
   "error": 0.8,
   "type": "addition"
  },
  {
   "product": "C[C@H](S)[C@@H]1C(=O)S[C@@]12NSSS2",
   "barrier": 19.9,
   "reaction_energy": -30.6,
   "error": 0.9,
   "type": "[2+2] cycloaddition"
  },
  {
   "product": "C[C@H](S)[C@H]1S[C@@]2(NSSS2)C1=O",
   "barrier": 32.5,
   "reaction_energy": -23.4,
   "error": 1.0,
   "type": "[2+2] cycloaddition"
  },
  {
   "product": "C[C@H](S)[C@H](C=O)SC1=NSSS1",
   "barrier": 41.5,
   "reaction_energy": -22.1,
   "error": 0.8,
   "type": "addition"
  }
 ]
}


{
 "reactant": "C1CC2(C1)CO2.S=C1C=CC1",
 "reactions_kcal_mol": [
  {
   "product": "C1=[O+]C12CCC2.[S-]C1=CCC1",
   "barrier": 53.4,
   "reaction_energy": 52.7,
   "error": 2.2,
   "type": "hydrogen transfer between molecules"
  }
 ]
}


{
 "reactant": "CC(=O)C(=S)C1NS1",
 "reactions_kcal_mol": [
  {
   "product": "CC(=O)C(=S)/C=[NH+]\\[S-]",
   "barrier": 27.4,
   "reaction_energy": -1.4,
   "error": 2.1,
   "type": "ring opening"
  },
  {
   "product": "CC(=O)C(=S)/C=[NH+]/[S-]",
   "barrier": 30.6,
   "reaction_energy": -9.4,
   "error": 2.1,
   "type": "ring opening"
  },
  {
   "product": "CC(=O)C(=S)C(=N)S",
   "barrier": 49.6,
   "reaction_energy": -14.1,
   "error": 2.2
  }
 ]
}


{
 "reactant": "COC(C)(F)C=O",
 "reactions_kcal_mol": [
  {
   "product": "C=C(C=O)OC.F",
   "barrier": 52.5,
   "reaction_energy": 15.1,
   "error": 0.5,
   "type": "loss of hydrogen fluoride"
  },
  {
   "product": "C/C(F)=C/O.C=O",
   "barrier": 62.7,
   "reaction_energy": 23.0,
   "error": 0.5,
   "type": "loss of formaldehyde"
  },
  {
   "product": "C/C(F)=C\\O.C=O",
   "barrier": 62.7,
   "reaction_energy": 26.7,
   "error": 0.5,
   "type": "loss of formaldehyde"
  },
  {
   "product": "COC(C)=C=O.F",
   "barrier": 64.6,
   "reaction_energy": 28.5,
   "error": 0.5,
   "type": "loss of hydrogen fluoride"
  },
  {
   "product": "C=C(F)C=O.CO",
   "barrier": 74.5,
   "reaction_energy": 24.3,
   "error": 0.5,
   "type": "loss of methanol"
  },
  {
   "product": "CC(=O)C=O.CF",
   "barrier": 77.2,
   "reaction_energy": 11.3,
   "error": 0.5,
   "type": "loss of fluoromethane"
  },
  {
   "product": "CC(F)=C=O.CO",
   "barrier": 88.5,
   "reaction_energy": 36.8,
   "error": 0.5,
   "type": "loss of methanol"
  }
 ]
}


{
 "reactant": "CS[C@](N)(S)[C@@H](C)ON",
 "reactions_kcal_mol": [
  {
   "product": "CC(ON)C(=N)S.CS",
   "barrier": 47.2,
   "reaction_energy": 14.2,
   "error": 0.6,
   "type": "loss of methanethiol"
  },
  {
   "product": "C=CC(N)(S)SC.NO",
   "barrier": 74.0,
   "reaction_energy": 19.4,
   "error": 0.7
  }
 ]
}


{
 "reactant": "NNC(N)(CF)CF",
 "reactions_kcal_mol": [
  {
   "product": "N[N-]C([NH3+])(CF)CF",
   "barrier": 53.4,
   "reaction_energy": 50.1,
   "error": 0.6,
   "type": "[1,3] hydrogen shift"
  },
  {
   "product": "N.NN=C(CF)CF",
   "barrier": 56.4,
   "reaction_energy": 8.0,
   "error": 0.6,
   "type": "loss of ammonia"
  },
  {
   "product": "NNC([NH3+])([CH-]F)CF",
   "barrier": 73.3,
   "reaction_energy": 65.9,
   "error": 0.6,
   "type": "[1,3] hydrogen shift"
  },
  {
   "product": "N=C(CF)CF.NN",
   "barrier": 81.0,
   "reaction_energy": 20.1,
   "error": 0.6
  }
 ]
}